[3+2] cycloaddition, calculated barrier (gas phase, no zero-point energy; relative to separate molecules; ±0.7 kcal/mol)

(barrier; kcal/mol)
C#CC1=CCC1.O=[O+][O-] | C#C[C@]12CC[C@H]1OOO2 | 1.9
C=[O+][O-].Clc1ccc(C2=CCC2)cc1 | ClC1=C[C@H]2OOC[C@@]2(C2=CCC2)C=C1 | 9.4
C#[N+][O-].CS(=O)(=O)C1=CCC1 | CS(=O)(=O)[C@]12C=NO[C@H]1CC2 | 10.3
C#[N+][O-].C=CC1=CCC1 | C1=NOC(C2=CCC2)C1 | 12.2
CN=[N+]=[N-].CSC1=CCC1 | CS[C@]12CC[C@H]1N=NN2C | 20.9
CN=[N+]=[N-].CSC1=CCC1 | CS[C@]12CC[C@H]1N(C)N=N2 | 21.7
O=[N+]([O-])O.[SiH3]C1=CCC1 | ON1O[C@H]2CC[C@@]2([SiH3])O1 | 25.2